Calculated reaction path (gas phase, no zero-point energy; ±2 kJ/mol)

CC(S)(S)CC(O)S → CC(S)(S)CC=S.O (loss of water)

Start (Å)
C -0.14 1.36 1.64
C -0.35 0.78 0.25
S -2.13 0.40 -0.01
S 0.08 2.00 -1.04
C 0.57 -0.44 0.06
C 0.61 -1.10 -1.32
O -0.57 -1.80 -1.63
S 2.01 -2.23 -1.45
H 0.90 1.66 1.76
H -0.38 0.61 2.39
H -0.78 2.22 1.79
H -2.26 -0.45 1.02
H -0.69 2.98 -0.55
H 1.58 -0.11 0.31
H 0.28 -1.20 0.80
H 0.83 -0.34 -2.08
H -1.32 -1.23 -1.42
H 1.58 -3.07 -0.50

Saddle point (Å), 154 kJ/mol above the start
C -0.18 1.48 1.58
C -0.34 0.73 0.27
S -2.04 0.03 0.16
S -0.16 1.85 -1.16
C 0.73 -0.37 0.16
C 0.96 -1.04 -1.18
O -0.32 -1.67 -1.73
S 1.92 -2.55 -1.08
H 0.80 1.96 1.61
H -0.25 0.78 2.42
H -0.95 2.24 1.69
H -1.99 -0.66 1.30
H -1.01 2.78 -0.70
H 1.69 0.07 0.43
H 0.51 -1.13 0.91
H 1.27 -0.35 -1.95
H -1.09 -1.46 -1.15
H 0.24 -2.66 -1.54

Product (Å), 32 kJ/mol from the start
C 0.07 1.57 1.77
C -0.06 0.78 0.48
S -1.62 -0.17 0.44
S -0.11 1.89 -0.97
C 1.16 -0.14 0.30
C 1.04 -1.09 -0.84
O -1.48 -1.98 -2.74
S 1.41 -2.67 -0.77
H 0.99 2.16 1.75
H 0.10 0.90 2.62
H -0.77 2.25 1.89
H -1.35 -0.95 1.50
H -1.18 2.59 -0.56
H 2.04 0.49 0.15
H 1.31 -0.70 1.23
H 0.68 -0.67 -1.78
H -1.68 -1.61 -1.88
H -0.77 -2.61 -2.56

Bond lengths, start to saddle to product (Å; atoms in order): C6–O7 1.41, 1.53, 3.28; S8–H18 1.34, 1.75, 2.82; O7–H18 2.73, 1.15, 0.96


CC(C)C1=NCC(O)C1 → CC(C)C1=NCC=C1.O (loss of water)

Start (Å)
C -0.51 -1.72 1.43
C -1.19 -0.51 0.79
C -1.51 0.55 1.85
C -0.34 0.07 -0.29
N -0.70 0.06 -1.52
C 0.34 0.74 -2.32
C 1.59 0.77 -1.44
O 2.43 -0.35 -1.67
C 0.99 0.75 -0.03
H -0.30 -2.49 0.68
H -1.14 -2.15 2.20
H 0.44 -1.44 1.90
H -2.12 -0.83 0.32
H -2.19 0.14 2.60
H -0.60 0.87 2.37
H -1.98 1.42 1.41
H -0.02 1.74 -2.56
H 0.51 0.21 -3.25
H 2.22 1.64 -1.62
H 1.89 -1.14 -1.63
H 1.63 0.23 0.67
H 0.82 1.76 0.35

Saddle point (Å), 265 kJ/mol above the start
C -0.60 -1.57 1.57
C -1.25 -0.38 0.88
C -1.52 0.75 1.87
C -0.39 0.10 -0.26
N -0.76 -0.06 -1.49
C 0.27 0.55 -2.33
C 1.42 0.93 -1.42
O 2.54 -0.40 -1.40
C 0.94 0.70 -0.07
H -0.42 -2.38 0.87
H -1.24 -1.95 2.37
H 0.36 -1.29 2.02
H -2.19 -0.70 0.43
H -2.20 0.40 2.65
H -0.60 1.07 2.35
H -1.97 1.61 1.38
H -0.14 1.46 -2.78
H 0.56 -0.10 -3.15
H 2.10 1.72 -1.70
H 2.21 -1.12 -1.96
H 1.94 -0.36 -0.37
H 1.21 1.32 0.77

Product (Å), 5 kJ/mol from the start
C 0.37 -1.16 1.81
C -0.65 -0.42 0.94
C -1.51 0.51 1.80
C 0.03 0.36 -0.14
N -0.18 0.14 -1.39
C 0.64 1.08 -2.14
C 1.38 1.88 -1.12
O -0.62 -2.63 -2.27
C 1.00 1.44 0.09
H 0.98 -1.83 1.21
H -0.14 -1.75 2.57
H 1.03 -0.46 2.31
H -1.30 -1.14 0.44
H -2.00 -0.05 2.60
H -0.89 1.28 2.27
H -2.28 1.01 1.21
H 0.00 1.69 -2.78
H 1.31 0.52 -2.80
H 2.09 2.66 -1.34
H -0.60 -1.68 -2.02
H 0.27 -2.94 -2.05
H 1.34 1.79 1.05

Bond lengths, start to saddle to product (Å; atoms in order): C7–O8 1.42, 1.73, 5.06; C9–H21 1.09, 1.50, 4.92; O8–H21 2.54, 1.18, 0.97